Isomers, calculated energies in kJ/mol (gas phase, electronic energies; best shapes found; from a machine-learned potential, ±2 kJ/mol)

CN1C=CC(C)(O)C1  0
C=C1CN(C)C(C)O1  25
C=CN(C)CC(C)=O  26
C=C(O)CC/C=N/C  35
C=C(O)CC/C=N\C  51
C=CN(C)CC(=C)O  62
C=C(O)[CH-]/[N+](C)=C\C  166

CCNC(O)(O)F  0
CN(CO)C(O)F  74
CCN(O)C(O)F  181

CS[C@H](Cl)[C@@H](C)O  0
CO[C@@H](S)[C@@H](C)Cl  39
CO[C@H](C)[C@H](S)Cl  53

CC/C(F)=C(\CCl)C1CS1  0
CCC(F)/C(=C\C=S)CCl  1
CC/C(F)=C(\CCl)CC=S  5

C=C1C[C@H](C)[C@@H](C)C1=N  0
C[C@H]1C(=N)[C@]2(C)C[C@]12C  103
C/C=C(\C)CC(C)=C=N  111
C/C=C(\C)CC1(C)C=N1  182

C=C1N=COP1  0
C=C(P)N=C=O  25
O=C/N=C1/CP1  129
O/C=N\C1=PC1  133

B1O[C@H]2C=N[C@@H]12  0
O=C1BC=NC1  4
[O+]#C[BH-]1C=NC1  11
OC1=CN=CB1  45
O=C1[BH2-]C=[N+]=C1  94

CNO/C(S)=N/[SiH3]  0
CNO/C=[N+](/[SiH3])[S-]  100
CNO/C=[N+](\[SiH3])[S-]  113
CNOC1SN1[SiH3]  123

C=C(C)C(=C)PC  0
CPC1=C(C)CC1  22
C/P=C1/CCC1C  26

C[C@H]1C[C@@]1(Br)CC=O  0
C/C=C/[C@H](Br)[C@H]1CO1  55
C=CC[C@@H](Br)[C@H]1CO1  65
C[C@H]1C[C@@]1(Br)[C@H]1CO1  84
CC(C)/C(Br)=C1\CO1  91